Computed reactions, easiest found (electronic energies, gas phase; products apart; closed-shell steps only; machine-learned potential)

Start: C=CC(=C=S)CC(C)N

| product | barrier (kJ/mol) | reaction energy (kJ/mol) |
|---|---|---|
| CC1CC(=C=S)CCN1 | 249 ± 3 | -52 ± 3 |
| C[C@@H]1CC(=C=S)[C@H](C)N1 | 255 ± 3 | -46 ± 3 |
| CC1CC(C=S)=CCN1 | 284 ± 3 | -77 ± 3 |
| C/C=C1/C(=S)[C@@H]1[C@@H](C)N | 304 ± 9 | 90 ± 3 |


Start: C/N=C(C)\N=N\C

| product | barrier (kJ/mol) | reaction energy (kJ/mol) |
|---|---|---|
| C=N/C(C)=N\NC | 124 ± 2 | -8 ± 2 |


Start: CC(CN)C(N)=S

| product | barrier (kJ/mol) | reaction energy (kJ/mol) |
|---|---|---|
| CC(CN)C(=N)S | 174 ± 2 | 59 ± 2 |
| C/C=C(/N)S.C=N | 205 ± 2 | 176 ± 2 |
| C/C(C[NH3+])=C(\N)[S-] | 216 ± 2 | 112 ± 2 |
| C[C@@H]1CN[C@]1([NH3+])[S-] | 265 ± 2 | 173 ± 2 |
| C/C(CN)=C(/[NH3+])[S-] | 333 ± 2 | 135 ± 2 |
| CCCN.N=C=S | 390 ± 2 | 87 ± 2 |
| C=N.CCC(N)=S | 431 ± 3 | 109 ± 2 |